Partners for CC(=N)c1cccs1: lowest computed barriers found (gas phase, electronic energies; reactants and products apart)

| partner | products | barrier (kcal/mol) | reaction energy (kcal/mol) |
|---|---|---|---|
| borane | BC1CC=C(C(C)=N)S1 | 4 ± 1 | -12 ± 1 |
| nitrone | CC(=N)[C@]12CN(C)O[C@H]1C=CS2 | 23 ± 1 | -9 ± 1 |
| methyl azide | CC(=N)[C@]12SC=C[C@H]1N=NN2C | 27 ± 1 | -7 ± 1 |
| acetic acid | C=C(NC(C)(O)O)c1cccs1 | 35 ± 1 | 9 ± 1 |
| methyl hydroperoxide | CC(=N)C1=CC=CS1=O.CO | 38 ± 2 | -19 ± 1 |
| methylenetrimethylphosphorane | CC1(c2cccs2)NCP1(C)(C)C | 38 ± 1 | 3 ± 1 |
| vinyl alcohol | CC(=N)C1=CC(CC=O)CS1 | 38 ± 1 | -12 ± 1 |
| pyridine | CC(=N)[C@]12SC=C[C@H]1[C@H]1C=C[C@@H]2C=N1 | 42 ± 1 | 16 ± 1 |
| pyrrole | CC1=C2SC=C[C@H]2[C@@H]2NC=C[C@@H]2N1 | 42 ± 1 | 10 ± 1 |
| ammonia | CC(N)(N)c1cccs1 | 49 ± 1 | -8 ± 1 |